Isomers, calculated energies in kcal/mol (gas phase, electronic energies; best shapes found; ±0.6 kcal/mol)

O=C=NC=S=O  0.0
N=C1SOC1=O  10.5
O=C1N=C1SO  36.9
O=S=C1NC1=O  48.1
O=C1NC12OS2  59.4

C[C@@H]1COC[C@H](F)O1  0.0
C[C@@H]1CO[C@H](CF)O1  2.9
CC(C=O)OCCF  10.3
C=CCOC(O)CF  14.8
CC(O)CO/C=C/F  20.2
CC(CO)O/C=C/F  21.2